Calculated relative energies of isomers, eV (electronic energies, gas phase; best shapes found; machine-learned potential, ±0.03 eV)

C[C@H]1SC(=S)[C@H](C)S1 < CC1SCCC(=S)S1 < CC1SCC=C(S)S1 < CC(=S)SCCC=S < C=CC(=S)SC(C)S < CC(S)SCC=C=S
0.00, 0.19, 0.46, 0.82, 0.84, 1.42

CC(=O)[C@H]1CCCC[C@H]1N < C/C(O)=C1/CCCCC1N < C=C(O)[C@H]1CCCC[C@H]1N < CCCCC(C=N)C(C)=O < CC(=O)CCCCCC=N < C/C(O)=C/CCCCC=N < C/C(O)=C/CCC/C=C/N < C/C([O-])=C1/CCCCC1[NH3+]
0.00, 0.52, 0.57, 0.74, 0.78, 1.22, 1.28, 2.61